Calculated reactions, lowest barriers found (gas phase, electronic energies; reactants and products apart; closed-shell steps only)

reaction, reaction energy, barrier (kcal/mol)
CBCONC>>C/[BH-]=C/O[NH2+]C  +36.6 ± 0.4  44.2 ± 0.4
CBCONC>>C=N.CBCO  -16.7 ± 0.4  56.2 ± 0.5
CCC(=O)OC(C#N)CN>>CCC(=O)O.N#C/C=C\N  +0.4 ± 0.7  55.1 ± 0.7
CCC(=O)OC(C#N)CN>>CCC(=O)O.N#C/C=C/N  +2.6 ± 0.7  56.9 ± 0.7
CCC(=O)OC(C#N)CN>>C=N.CCC(=O)OC=C=N  +54.5 ± 0.7  61.6 ± 0.7
CCC(=O)OC(C#N)CN>>C=C(C#N)OC(=O)CC.N  +16.9 ± 0.7  62.9 ± 0.7
CCC(=O)OC(C#N)CN>>C=N.CCC(=O)OCC#N  +25.2 ± 0.7  76.9 ± 0.7
CCC(=O)OC(C#N)CN>>C/C=C(\O)OC(C#N)CN  +27.7 ± 0.7  80.8 ± 0.7
CCC(=O)OC(C#N)CN>>CCC(=O)OC1CNC1=N  +12.3 ± 0.7  88.3 ± 0.7
CCC(=O)OC(C#N)CN>>C[C@@H]1C(=N)[C@@H](CN)OC1=O  -2.1 ± 0.7  95.8 ± 0.7
C=C1C/C1=C/C.O=c1onc(O)s1>>C/C=C1/CC1(C)n1oc(=O)sc1=O  -38.5 ± 0.9  20.6 ± 0.9
C=C1C/C1=C/C.O=c1onc(O)s1>>C=C1C[C@@H]1[C@H](C)n1oc(=O)sc1=O  -36.2 ± 0.9  21.2 ± 0.9
C=C1C/C1=C/C.O=c1onc(O)s1>>C[C@@H]1O[C@]2(CC3=C1C3)ON=C(O)S2  +5.5 ± 0.9  41.2 ± 0.9
C=C1C/C1=C/C.O=c1onc(O)s1>>C[C@@H]1C2=C(CO[C@]13ON=C(O)S3)C2  +7.9 ± 0.9  43.7 ± 0.9
C=C1C/C1=C/C.O=c1onc(O)s1>>C=C[C@@]1([C@@]2(O)ON=C(O)S2)CC1=C  -6.3 ± 0.9  45.4 ± 0.9
C=C1C/C1=C/C.O=c1onc(O)s1>>C=C1C=C1[C@@H](C)[C@]1(O)ON=C(O)S1  +8.3 ± 0.9  54.6 ± 0.9